Easiest reactions found, calculated (gas phase, electronic energies; relative to separate molecules; products apart, ions in contact; closed-shell steps only)

# CCC(OCSP)OC(C)C
* C/C=C/OC(C)C.OCSP, barrier 59.5 ± 0.8 kcal/mol, ΔE 19.1 ± 0.8 kcal/mol
* C/C=C\OCSP.CC(C)O, barrier 68.5 ± 0.8 kcal/mol, ΔE 21.7 ± 0.8 kcal/mol
* C=[S+]P.CCC([O-])OC(C)C, barrier 82.2 ± 2.1 kcal/mol, ΔE 79.0 ± 2.1 kcal/mol
* CCC.CCC(=O)OCSP, barrier 91.2 ± 2.1 kcal/mol, ΔE -10.6 ± 0.8 kcal/mol

# C/N=C(\Br)C1=CCC1
* C=CC(=C)/C(Br)=N/C, barrier 36.0 ± 0.6 kcal/mol, ΔE -4.0 ± 0.6 kcal/mol
* Br.CN=C=C1C=CC1, barrier 48.1 ± 0.6 kcal/mol, ΔE 37.8 ± 0.6 kcal/mol
* C#C/C(Br)=N/C.C=C, barrier 81.3 ± 2.1 kcal/mol, ΔE 40.3 ± 0.6 kcal/mol

# C=C1NCNO1.O=C[SiH]1CN1
* O[C@@H](CC1=NCNO1)[Si@H]1CN1, barrier 0.4 ± 0.8 kcal/mol, ΔE -38.6 ± 0.8 kcal/mol
* O[C@@H](CC1=NCNO1)[Si@@H]1CN1, barrier 1.7 ± 0.8 kcal/mol, ΔE -38.1 ± 0.8 kcal/mol
* C1N=C(COC[SiH]2CN2)ON1, barrier 26.0 ± 0.8 kcal/mol, ΔE -24.3 ± 0.8 kcal/mol
* C[C@@]1(N2C[Si@H]2C=O)NCNO1, barrier 28.2 ± 0.9 kcal/mol, ΔE -27.5 ± 0.8 kcal/mol
* C=C1CN[SiH](C=O)ONCN1, barrier 40.7 ± 0.8 kcal/mol, ΔE -72.1 ± 0.8 kcal/mol
* C[C@@]1([Si@]2(C=O)CN2)NCNO1, barrier 51.5 ± 0.8 kcal/mol, ΔE -23.1 ± 0.8 kcal/mol

# CC/C(=C\CS)CF
* C=C/C(=C/C)CF.S, barrier 54.7 ± 0.6 kcal/mol, ΔE 18.4 ± 0.6 kcal/mol
* C/C=C(/CF)CCS, barrier 56.8 ± 2.1 kcal/mol, ΔE -1.0 ± 0.6 kcal/mol
* C=C/C(=C\C)CF.S, barrier 58.1 ± 0.6 kcal/mol, ΔE 17.9 ± 0.6 kcal/mol
* CC[C@@H](CF)[C@H]1CS1, barrier 58.9 ± 0.6 kcal/mol, ΔE -3.9 ± 0.6 kcal/mol
* C.C=C(/C=C/S)CF, barrier 82.6 ± 0.6 kcal/mol, ΔE 17.0 ± 0.6 kcal/mol

# C=C(OC)C1(C)ON1C
* C=NO/C(C)=C(\C)OC, barrier 41.7 ± 0.7 kcal/mol, ΔE -5.2 ± 0.6 kcal/mol
* C=C(OC)C(=O)N(C)C, barrier 41.9 ± 2.1 kcal/mol, ΔE -53.2 ± 0.6 kcal/mol
* C=C(OC)/C(C)=[N+](/C)[O-], barrier 44.3 ± 0.6 kcal/mol, ΔE -6.7 ± 0.6 kcal/mol
* C=NC(C)(O)C(=C)OC, barrier 51.8 ± 0.6 kcal/mol, ΔE -40.4 ± 0.6 kcal/mol

# C[SiH]1CCCC1
* C=[SiH]CCCC, barrier 88.7 ± 0.4 kcal/mol, ΔE 43.5 ± 0.4 kcal/mol
* C.C1=[SiH]CCC1, barrier 96.9 ± 0.4 kcal/mol, ΔE 53.0 ± 0.4 kcal/mol
* CCC/C=[SiH]\C, barrier 98.5 ± 0.5 kcal/mol, ΔE 41.7 ± 0.4 kcal/mol
* C[Si@@]12CC[C@@H]1C2.[H][H], barrier 100.1 ± 0.4 kcal/mol, ΔE 63.1 ± 0.4 kcal/mol
* C.C1C[Si@@H]2C[C@H]12, barrier 106.0 ± 0.4 kcal/mol, ΔE 66.4 ± 0.4 kcal/mol

# C/C(S)=C\CC(N)O
* C/C(S)=C\CC=O.N, barrier 41.9 ± 0.6 kcal/mol, ΔE 12.2 ± 0.6 kcal/mol
* C=CC(C)S.NC=O, barrier 48.2 ± 0.6 kcal/mol, ΔE 3.5 ± 0.6 kcal/mol
* C=CC(C)S.N=CO, barrier 55.2 ± 0.6 kcal/mol, ΔE 14.2 ± 0.6 kcal/mol
* C/C(S)=C\CC=N.O, barrier 55.2 ± 0.6 kcal/mol, ΔE 15.8 ± 0.6 kcal/mol
* C/C(S)=C\C=C/N.O, barrier 58.9 ± 0.6 kcal/mol, ΔE 10.8 ± 0.6 kcal/mol
* C[C@@]1(S)CC[C@@H](N)O1, barrier 69.3 ± 0.6 kcal/mol, ΔE -12.2 ± 0.6 kcal/mol
* C.NC(O)CC=C=S, barrier 99.6 ± 0.6 kcal/mol, ΔE 21.9 ± 0.6 kcal/mol

# NCC1CNC1
* C=CCN.C=N, barrier 63.2 ± 2.0 kcal/mol, ΔE 13.3 ± 0.4 kcal/mol
* C=C1CNC1.N, barrier 74.2 ± 0.4 kcal/mol, ΔE 16.1 ± 0.4 kcal/mol
* C1CNC1.C=N, barrier 106.8 ± 0.4 kcal/mol, ΔE 23.1 ± 0.4 kcal/mol

# CC1(P)CCN=NC1=O
* CC12CC[NH+](N=C1[O-])P2, barrier 35.4 ± 0.7 kcal/mol, ΔE -3.6 ± 0.6 kcal/mol
* C[C@@]12CCN=N[C@]1(O)P2, barrier 46.3 ± 2.1 kcal/mol, ΔE 7.0 ± 0.7 kcal/mol
* C=C(C)P.C=NN=C=O, barrier 51.4 ± 0.7 kcal/mol, ΔE 23.2 ± 0.7 kcal/mol
* CC1(P)C([O-])=N[NH+]2CC21, barrier 55.6 ± 0.7 kcal/mol, ΔE 23.3 ± 0.6 kcal/mol
* CC1(P)CC=NN=C1O, barrier 74.7 ± 0.8 kcal/mol, ΔE -9.1 ± 0.6 kcal/mol

# CCC#CC=C(N)N
* CCC=C=CC(=N)N, barrier 43.9 ± 0.6 kcal/mol, ΔE -1.8 ± 0.6 kcal/mol
* CCC#C/C=C(/[NH-])[NH3+], barrier 53.2 ± 0.6 kcal/mol, ΔE 38.9 ± 0.6 kcal/mol
* CCC#CCC(=N)N, barrier 56.1 ± 0.6 kcal/mol, ΔE -1.9 ± 0.6 kcal/mol
* NC(N)C=C=C1CC1, barrier 93.8 ± 0.6 kcal/mol, ΔE 32.8 ± 0.6 kcal/mol

# CCC(C)CC(O)=C=CN
* CCC(C)CC([O-])=C=C[NH3+], barrier 36.1 ± 0.7 kcal/mol, ΔE 31.5 ± 0.7 kcal/mol
* CCC(C)C=C=C=CN.O, barrier 75.1 ± 0.7 kcal/mol, ΔE 19.6 ± 0.7 kcal/mol
* CCC(C)C.NC=C=C=O, barrier 87.9 ± 0.8 kcal/mol, ΔE 4.1 ± 0.7 kcal/mol
* CCC(C)C.N=CC#CO, barrier 89.2 ± 0.7 kcal/mol, ΔE 31.3 ± 0.7 kcal/mol
* C[C@H]1[C@H](C)CC(O)=C[C@@H]1N, barrier 89.5 ± 0.7 kcal/mol, ΔE -33.0 ± 0.7 kcal/mol

# CCC1(ONPC)CN1
* CC/C(=N/C)ONPC, barrier 64.4 ± 0.6 kcal/mol, ΔE -14.1 ± 0.6 kcal/mol
* CCC1=NC1.CPNO, barrier 66.5 ± 0.6 kcal/mol, ΔE 23.1 ± 0.6 kcal/mol
* CCC1=CN1.CPNO, barrier 84.2 ± 0.6 kcal/mol, ΔE 57.6 ± 0.6 kcal/mol